Computed reactant, transition state and product (gas phase, no zero-point energy; ±0.5 kcal/mol)

CC(=O)C1(C)COC(C)=C1C → C=C1[C@@]2(C)OC[C@]1(C)[C@@]2(C)O

Start (Å)
C -0.9 1.1 2.0
C -0.6 -0.3 1.7
O -0.3 -1.1 2.5
C -0.6 -0.7 0.2
C -0.9 -2.2 -0.0
C -1.6 0.2 -0.7
O -0.8 1.3 -1.2
C 0.5 0.9 -1.1
C 1.4 1.8 -1.8
C 0.7 -0.2 -0.4
C 2.0 -0.9 -0.1
H -0.5 1.3 3.0
H -2.0 1.2 2.1
H -0.6 1.8 1.3
H -1.9 -2.5 0.3
H -0.1 -2.8 0.6
H -0.8 -2.4 -1.1
H -2.4 0.6 -0.1
H -2.0 -0.4 -1.5
H 2.4 1.5 -1.7
H 1.2 1.9 -2.9
H 1.3 2.8 -1.4
H 2.1 -1.0 1.0
H 2.0 -1.9 -0.5
H 2.8 -0.3 -0.5

Saddle point (Å), 61.5 kcal/mol above the start
C 1.2 0.9 -1.8
C 0.1 0.9 -0.8
O -0.3 2.1 -0.4
C -0.8 -0.3 -0.5
C -2.2 -0.2 -0.9
C -0.0 -1.6 -0.9
O 1.2 -1.5 -0.1
C 0.9 -0.6 0.9
C 2.0 -0.5 1.9
C -0.4 -0.2 1.0
C -1.1 0.7 1.9
H 0.8 0.8 -2.8
H 1.9 0.0 -1.7
H 1.8 1.8 -1.7
H -2.3 -0.3 -2.0
H -2.7 0.7 -0.6
H -2.8 -1.1 -0.5
H 0.2 -1.7 -1.9
H -0.6 -2.4 -0.6
H 2.9 -0.3 1.5
H 1.8 0.3 2.6
H 2.0 -1.4 2.5
H -0.7 1.9 0.5
H -0.6 0.9 2.8
H -2.1 0.8 1.7

Product (Å), 31.7 kcal/mol from the start
C 1.2 0.8 -1.7
C 0.4 0.7 -0.5
O 0.0 2.0 -0.1
C -0.8 -0.4 -0.4
C -2.1 -0.1 -1.1
C -0.1 -1.7 -0.7
O 1.1 -1.5 0.1
C 0.9 -0.2 0.7
C 2.0 0.1 1.6
C -0.6 -0.3 1.1
C -1.4 -0.1 2.1
H 0.6 1.1 -2.6
H 1.7 -0.2 -2.0
H 2.0 1.5 -1.6
H -2.0 -0.2 -2.2
H -2.5 0.9 -0.9
H -2.9 -0.8 -0.8
H 0.2 -1.8 -1.8
H -0.6 -2.5 -0.4
H 2.9 0.1 1.1
H 1.8 1.2 2.0
H 2.0 -0.5 2.5
H -0.6 1.9 0.6
H -0.9 -0.0 3.1
H -2.4 -0.1 2.1

Changing bonds at start, saddle and product (Å; atoms numbered as listed): C11–H23 1.09, 1.85, 2.66; C2–C8 3.22, 2.46, 1.56; O3–H23 2.84, 1.02, 0.96


C=C(C#CC)NC → C=C=C=CC.C=N

Start (Å)
C -2.0 0.4 -1.3
C -1.2 0.0 -0.3
C 0.2 -0.1 -0.6
C 1.4 -0.3 -0.9
C 2.8 -0.5 -1.2
N -1.6 -0.2 1.0
C -0.7 0.2 2.1
H -1.7 0.5 -2.3
H -3.1 0.5 -1.1
H 2.9 -0.8 -2.2
H 3.3 -1.2 -0.5
H 3.3 0.5 -1.1
H -2.5 0.1 1.1
H -1.1 -0.1 3.0
H 0.3 -0.3 2.0
H -0.5 1.3 2.1

Saddle point (Å), 56.0 kcal/mol above the start
C -2.2 -0.7 -1.6
C -1.1 -0.3 -0.8
C 0.2 -0.1 -1.0
C 1.2 0.2 -0.1
C 2.6 0.3 -0.4
N -1.6 0.1 0.8
C -0.9 -0.1 1.8
H -2.0 -0.9 -2.6
H -3.1 -0.8 -1.1
H 2.9 0.0 -1.4
H 3.2 -0.3 0.3
H 3.0 1.4 -0.2
H -1.9 1.1 0.7
H -0.6 0.7 2.5
H -0.6 -1.1 2.0
H 0.8 0.4 0.9

Product (Å), 28.1 kcal/mol from the start
C -1.6 -0.7 -1.6
C -0.5 -0.4 -1.1
C 0.6 -0.1 -0.5
C 1.8 0.2 0.1
C 3.1 0.2 -0.6
N -3.2 0.2 1.3
C -2.0 0.0 1.8
H -1.7 -1.0 -2.7
H -2.5 -0.7 -1.0
H 3.0 -0.0 -1.6
H 3.8 -0.4 -0.1
H 3.5 1.2 -0.5
H -3.4 1.1 1.3
H -1.3 0.8 2.1
H -1.6 -1.0 1.9
H 1.7 0.5 1.2

Bond lengths, start to saddle to product (Å; atoms in order): C2–N6 1.40, 1.77, 3.63; C7–H16 1.09, 2.05, 3.79; C4–H16 3.81, 1.12, 1.09


CN1N[C@@H]2O[C@]2(Cl)C1=S → CN1NC(Cl)C(=O)C1=S

Start (Å)
C -0.7 -1.3 1.3
N -0.2 -0.4 0.4
N 0.3 -0.8 -0.9
C 0.7 0.3 -1.5
O 1.7 1.1 -0.9
C 0.3 1.5 -0.8
Cl -0.1 3.0 -1.4
C -0.3 1.0 0.5
S -1.0 1.8 1.7
H 0.1 -2.1 1.6
H -1.5 -1.9 0.9
H -1.0 -0.8 2.2
H 1.0 -1.5 -0.7
H 0.8 0.3 -2.6

Saddle point (Å), 18.2 kcal/mol above the start
C -0.8 -1.3 1.3
N -0.3 -0.3 0.4
N 0.3 -0.7 -0.8
C 0.7 0.3 -1.5
O 1.9 1.8 -0.5
C 0.7 1.5 -0.7
Cl -0.5 2.7 -1.6
C -0.1 1.0 0.6
S -0.6 1.8 1.9
H -0.0 -2.1 1.5
H -1.7 -1.8 0.9
H -1.1 -0.8 2.2
H 0.4 -1.7 -1.0
H 1.2 0.2 -2.5

Product (Å), -20.3 kcal/mol from the start
C -0.9 -1.3 1.2
N -0.3 -0.3 0.4
N 0.2 -0.7 -0.9
C 0.7 0.5 -1.5
O 1.9 2.3 -0.4
C 1.1 1.4 -0.3
Cl -0.6 1.4 -2.4
C 0.3 0.9 0.8
S 0.3 1.5 2.3
H -0.2 -2.0 1.5
H -1.8 -1.7 0.7
H -1.3 -0.8 2.1
H -0.6 -1.1 -1.4
H 1.5 0.3 -2.2

Changing bonds at start, saddle and product (Å; atoms numbered as listed): C4–O5 1.44, 2.20, 2.43; C6–Cl7 1.72, 1.89, 2.67; C4–Cl7 2.83, 2.73, 1.80